Calculated relative energies of isomers, eV (gas phase, electronic energies; best shapes found; ±0.03 eV)

CS(=O)NC(=O)NC(C)(C)C < CS(=O)/N=C(/O)NC(C)(C)C < C[S+](O)/N=C(\[O-])NC(C)(C)C < CS(=O)/N=C(\[O-])[NH2+]C(C)(C)C < [CH2-][S+](O)NC(=O)NC(C)(C)C
0.00, 0.22, 0.50, 0.97, 1.30

CC(=O)N[BH2-]C=[NH2+] < BN/C(N)=C(/C)O < CC1=[NH+][BH2-]C1(N)O < CC1(O)N[BH2-]C1=[NH2+] < CC1(O)[NH2+][BH-]=C1N
0.00, 0.47, 1.30, 1.64, 1.66

C[C@]12CCC[Si@](C)(CN1)O2 < C[Si@@H]1C[C@H]2CN[C@](C)(C2)O1 < C[Si@H]1O[C@@]2(C)CC[C@@H]1CN2 < C=N[C@]1(C)CCC[Si@@H](C)O1 < C=NC(=C)CCC[SiH](C)O
0.00, 0.03, 0.21, 0.61, 1.17

O=CNC(=O)NC(F)(F)F < O=C/N=C(/O)NC(F)(F)F < O=CN/C(O)=N\C(F)(F)F < N=C(NC(F)(F)F)OC=O
0.00, 0.66, 0.76, 1.09

C[Si](C)(C)NC(=O)NC(F)F < C[Si](C)(C)OC(=N)NC(F)F < C[Si](C)(C)/N=C(/O)NC(F)F < C[Si](C)(C)[NH2+]/C([O-])=N/C(F)F < C[Si](C)(C)NC1(O)NC1(F)F
0.00, 0.32, 0.76, 1.33, 2.19

C[C@H]1S[C@@H]1[C@H](C)CN < C/C(=C\C(C)S)CN < C[C@H](S)C[C@@]1(C)CN1
0.00, 0.22, 0.60